Calculated relative energies of isomers, kcal/mol (gas phase, no zero-point energy; best shapes found; ±0.5 kcal/mol)

CC(=S)C=C(N)N  0.0
C/C(S)=C\C(=N)N  11.2
CC(S)=C=C(N)N  34.2
CC(S)=C=C([NH-])[NH3+]  71.6

---

COC#C/C=C(\O)Br  0.0
C=C([C]OC)C(=O)Br  7.4
CO[C]C1=CC1(O)Br  51.2